Easiest reactions found, calculated (gas phase, no zero-point energy; from a machine-learned potential)

CC1=C(C)OCCCN1
→ CC(=O)C1(C)CCCN1: ΔE -19 ± 1 kcal/mol, barrier 54 ± 2 kcal/mol
→ C=CCNC(C)C(C)=O: ΔE +2 ± 1 kcal/mol, barrier 57 ± 1 kcal/mol